Retro-[2+2] cycloaddition, calculated reaction energy and barrier (electronic energies, gas phase; products apart; closed-shell steps only; from a machine-learned potential)

(reaction energy, barrier; eV)
C#CC1C=CO1 → C#C.C#CC=O: 0.72 ± 0.01, 2.86 ± 0.09
O=CC#C[C@@H]1C(P)=N[C@@H]1Cl → N#CP.O=CC#C/C=C\Cl: -0.25 ± 0.03, 2.26 ± 0.09
CC[C@@]1(C)C[C@@H]2C(=S)[C@@H]21 → C=C(C)CC.S=C1C=C1: 1.23 ± 0.03, 2.61 ± 0.09
CC[C@@H]1SC[C@@H]1F → C=CF.CCC=S: 1.27 ± 0.02, 2.73 ± 0.09
C1CC2(NCO2)NO1 → C=O.N=C1CCON1: 0.14 ± 0.03, 1.22 ± 0.02
C=NOC1(C)CN(O)C1 → C=NO.C=NOC(=C)C: 0.35 ± 0.03, 2.21 ± 0.09